Calculated relative energies of isomers, kJ/mol (gas phase, no zero-point energy; best shapes found)

| isomer | energy |
|---|---|
| C=C1C=C(C)CO1 | 0 |
| C=C(C)CC=C=O | 39 ± 1 |
| C#COCC(=C)C | 208 ± 1 |

---

| isomer | energy |
|---|---|
| C=C=C=C/C(N)=C/C(=C)C | 0 |
| C=C=C=CC(=N)C=C(C)C | 6 ± 3 |
| C=C(C)[C@@H]1C(=N)[C@@H]1C#CC | 67 ± 3 |